[R]c1cc(COC)n[nH]1 ([1,5] hydrogen shift): computed barriers against R (gas phase, electronic energies; closed-shell steps only; lowest routes found; ±3 kJ/mol)

R = amino: COCc1cc(N)[nH]n1 → COCC1=CC(N)N=N1

barrier, reaction energy (kJ/mol)
vinyl: 234, 131
cyanomethyl: 235, 112
amino: 236, 122
propargyl: 236, 115
dimethylamino: 238, 123
propynyl: 240, 139